Loss of hydrogen fluoride: 12 computed examples (electronic energies, gas phase; products apart; closed-shell steps only)

(barrier, reaction energy; eV)
C[C@@H](O)[C@@](O)(F)CF | CC(O)/C(O)=C\F.F | 2.69 ± 0.02 | 1.03 ± 0.02
C[C@@H]1ON[C@](C)(F)[C@H]1N | C=C1NO[C@@H](C)[C@@H]1N.F | 1.88 ± 0.03 | 0.87 ± 0.03
N[C@@]1(F)CC[Si@@H]1OC=O | F.N=C1CC[SiH]1OC=O | 1.74 ± 0.03 | 0.64 ± 0.03
C=C=C([C@H](C)N)[C@@H](O)F | C=C=C(C=O)C(C)N.F | 2.07 ± 0.03 | 0.48 ± 0.03
C[C@@]1(F)C=N[C@@]2(S)C[C@@H]12 | C=C1C(C)=CN=C1S.F | 3.35 ± 0.03 | -0.17 ± 0.03
C/C(=C/OF)[C@@H]1CC[Si@@H](C)O1 | CC(=C=O)[C@@H]1CC[Si@@H](C)O1.F | 0.84 ± 0.09 | -3.10 ± 0.03
C[C@@H]1ON[C@](C)(F)[C@H]1N | CC1=NO[C@@H](C)[C@@H]1N.F | 1.87 ± 0.03 | 0.11 ± 0.03
OC/C=C/CF | C=C/C=C\O.F | 3.33 ± 0.02 | 0.18 ± 0.02
CO[C@@]1(F)C[C@H]1Br | COC1=CC1Br.F | 2.91 ± 0.02 | 1.42 ± 0.02
C=C(N)C(O)(F)C=S | CC(=N)C(=O)C=S.F | 1.61 ± 0.03 | 0.39 ± 0.02
C/C(=C\C=C\F)CNCF | C=NC/C(C)=C/C=C/F.F | 1.96 ± 0.03 | 0.66 ± 0.03
CC[C@@](O)(F)[C@H](C)OC | CC/C(O)=C(/C)OC.F | 2.44 ± 0.03 | 1.02 ± 0.03